Computed reactions, easiest found (gas phase, electronic energies; relative to separate molecules)

**C=[N+](C)[O-].O=C1C=CC(=O)C(B(O)O)=C1**

| product | barrier (kcal/mol) | reaction energy (kcal/mol) | kind |
|---|---|---|---|
| CN1COC2(C=CC(=O)C(B(O)O)=C2)O1 | 6.3 ± 1.1 | -13.7 ± 1.1 | [3+2] cycloaddition |
| CN1C[C@]2(B(O)O)C(=O)C=CC(=O)[C@@H]2O1 | 9.9 ± 1.1 | -20.7 ± 1.1 | [3+2] cycloaddition |
| CN1C[C@H]2C(=O)C=C(B(O)O)C(=O)[C@H]2O1 | 12.2 ± 1.1 | -23.4 ± 1.1 | [3+2] cycloaddition |
| CN1CC(=O)/C=C(/B(O)O)C(=O)/C=C\O1 | 56.1 ± 2.3 | 1.6 ± 1.1 |  |

* * *

**C=[N+](C)[O-].NCC1=CC(=O)C=CC1=O**

| product | barrier (kcal/mol) | reaction energy (kcal/mol) | kind |
|---|---|---|---|
| CN1C[C@H]2C(=O)C=C(CN)C(=O)[C@H]2O1 | 7.6 ± 1.0 | -23.5 ± 1.0 | [3+2] cycloaddition |
| CN1C[C@H]2C(=O)C(CN)=CC(=O)[C@H]2O1 | 8.3 ± 1.0 | -23.4 ± 1.0 | [3+2] cycloaddition |
| CN1COC2(C=CC(=O)C(CN)=C2)O1 | 8.9 ± 1.0 | -12.1 ± 1.0 | [3+2] cycloaddition |
| C=NOC1(OC)C=CC(=O)C=C1CN | 64.3 ± 1.0 | -2.6 ± 1.0 |  |

* * *

**C=[N+](C)[O-].COC1=CC(=O)C=CC1=O**

| product | barrier (kcal/mol) | reaction energy (kcal/mol) | kind |
|---|---|---|---|
| COC1=CC2(C=CC1=O)OCN(C)O2 | 13.6 ± 1.0 | -10.1 ± 1.0 | [3+2] cycloaddition |
| CON(C)COC1=CC(=O)C=CC1=O | 62.5 ± 1.0 | -13.7 ± 1.0 |  |

* * *

**C=[N+](C)[O-].COC(=O)C1=CC(=O)C=CC1=O**

| product | barrier (kcal/mol) | reaction energy (kcal/mol) | kind |
|---|---|---|---|
| COC(=O)C1=CC(=O)[C@H]2ON(C)C[C@H]2C1=O | 7.7 ± 1.1 | -23.3 ± 1.1 | [3+2] cycloaddition |

* * *

**NC1=CC(=O)C=CC1=O.O=[O+][O-]**

| product | barrier (kcal/mol) | reaction energy (kcal/mol) | kind |
|---|---|---|---|
| N[C@]12OOO[C@H]1C(=O)C=CC2=O | 2.0 ± 0.9 | -39.4 ± 0.9 | [3+2] cycloaddition |
| NC1=CC(=O)[C@H]2OOO[C@H]2C1=O | 4.7 ± 0.9 | -43.5 ± 0.8 | [3+2] cycloaddition |

* * *

**CN(C)C1=CC(=O)C=CC1=O.O=[O+][O-]**

| product | barrier (kcal/mol) | reaction energy (kcal/mol) | kind |
|---|---|---|---|
| CN(C)C1=CC(=O)[C@H]2OOO[C@H]2C1=O | 3.4 ± 1.0 | -45.7 ± 1.0 | [3+2] cycloaddition |